Easiest reactions found, calculated (gas phase, electronic energies; products apart; ±0.03 eV)

BNSCC(C)NCCl

| product | barrier (eV) | reaction energy (eV) | kind |
|---|---|---|---|
| BNSCC(C)N=C.Cl | 1.10 | 0.73 | loss of hydrogen chloride |